Computed reactions, easiest found (gas phase, electronic energies; products apart, ions in contact; closed-shell steps only)

product, reaction energy, barrier (eV)

Start: N#CC1=NOCC(C=O)O1
C=CC=O.N#CC(=O)N=O	1.63 ± 0.09	2.57 ± 0.09  (retro-[4+2] cycloaddition)
N#CC1=NOC/C(=C\O)O1	0.33 ± 0.03	2.99 ± 0.03  ([1,3] hydrogen shift)
C=C(C=O)O/C(C#N)=N\O	0.31 ± 0.03	3.19 ± 0.03
C=COC(C#N)(C=O)N=O	1.55 ± 0.03	3.65 ± 0.03
C=C(C=O)OC(C#N)N=O	1.16 ± 0.03	3.83 ± 0.03
N#C/N=C1/OCC(C=O)O1	-1.71 ± 0.03	4.39 ± 0.03

* * *

Start: C[C@@H]1C(=N[C@](Cl)(Br)C=N)[C@H]1C
CC1=C(/N=C(\Br)C=N)C1C.Cl	0.88 ± 0.03	2.03 ± 0.03  (loss of hydrogen chloride)

* * *

Start: COP(=O)([O-])OCCC(=O)O
COP(=O)(O)OC/C=C(\[O-])O	0.49 ± 0.03	0.84 ± 0.03  ([1,5] hydrogen shift)
C=C.COP(=O)([O-])OC(=O)O	0.42 ± 0.03	2.55 ± 0.03  (loss of ethylene)
COP1(=O)OCCO1.O=[C-]O	2.42 ± 0.03	2.89 ± 0.03
COP(=O)([O-])OCC=C=O.O	0.90 ± 0.03	3.50 ± 0.03  (loss of water)